Calculated reaction path (gas phase, electronic energies; from a machine-learned potential, ±0.6 kcal/mol)

CC(=O)/C=C\C(Br)C=O → CC1=C[C@@H]([C@H](Br)C=O)O1 (ring closure (ring of 4))

Reactant (Å):
C 0.550 0.897 -0.241
C -0.688 1.064 -0.725
C -1.854 0.141 -0.563
C -1.566 -1.340 -0.783
O -1.014 -1.705 -1.788
C 0.987 -0.236 0.608
C 2.422 -0.218 1.051
O 0.225 -1.126 0.936
Br -2.704 0.423 1.174
H 1.288 1.659 -0.451
H -0.888 1.963 -1.293
H -2.626 0.413 -1.278
H -1.964 -2.032 -0.030
H 2.623 -1.068 1.695
H 2.639 0.712 1.577
H 3.072 -0.252 0.175

Transition state (Å), 52.9 kcal/mol above it:
C 0.634 1.134 -0.426
C -0.750 1.196 -0.080
C -1.765 0.144 -0.442
C -1.243 -1.278 -0.520
O -0.727 -1.693 -1.525
C 1.048 0.182 0.471
C 2.297 -0.616 0.583
O 0.072 -0.007 1.320
Br -3.262 0.208 0.798
H 1.179 1.807 -1.067
H -1.237 2.157 0.096
H -2.181 0.419 -1.413
H -1.365 -1.883 0.389
H 2.027 -1.656 0.760
H 2.880 -0.276 1.438
H 2.898 -0.543 -0.318

Product (Å), at +21.3 kcal/mol:
C 0.697 0.865 -0.622
C -0.646 0.940 0.060
C -1.773 0.165 -0.571
C -1.395 -1.262 -0.906
O -1.433 -1.692 -2.030
C 1.136 0.210 0.461
C 2.356 -0.406 1.013
O -0.054 0.199 1.185
Br -3.275 0.061 0.666
H 1.108 1.207 -1.553
H -0.974 1.920 0.400
H -2.135 0.663 -1.466
H -1.095 -1.879 -0.047
H 2.201 -1.474 1.169
H 2.600 0.042 1.975
H 3.188 -0.264 0.329

Bond lengths, start to saddle to product (Å; atoms in order): C2–O8 2.90, 2.02, 1.47